Easiest reactions found, calculated (gas phase, electronic energies; from a machine-learned potential, ±0.6 kcal/mol)

product, barrier, reaction energy (kcal/mol)

CC1=CN(S)C=C=N1
C#C/N=C(C)\C=N\S	28.4	-9.0
Cc1c[n+]([S-])ccn1	55.1	-59.4